Computed reactions, easiest found (gas phase, electronic energies; reactants and products apart; closed-shell steps only)

{"reactant": "CCN(C)C(=O)/N=C/N(C)N", "reactions_kj_mol": [{"product": "C/C=N/C.CN(N)CN=C=O", "barrier": 271, "reaction_energy": 130, "error": 3}, {"product": "CN=N.[CH]NC(=O)N(C)CC", "barrier": 355, "reaction_energy": 308, "error": 3}, {"product": "C=NCC.CN(N)/C=N/[C]O", "barrier": 379, "reaction_energy": 329, "error": 3}]}

{"reactant": "CCS/C(=C/O)CC", "reactions_kj_mol": [{"product": "C=C.CCC(=S)CO", "barrier": 208, "reaction_energy": 99, "error": 2, "type": "loss of ethylene"}, {"product": "CCSC(C=O)CC", "barrier": 266, "reaction_energy": -30, "error": 2, "type": "[1,3] hydrogen shift"}, {"product": "C.C=C(C=O)SCC", "barrier": 275, "reaction_energy": 45, "error": 2, "type": "loss of methane"}, {"product": "CC=C=CO.CCS", "barrier": 389, "reaction_energy": 161, "error": 2}]}

{"reactant": "C#CC(=C)CN=C", "reactions_kj_mol": [{"product": "C=C=C=CCN=C", "barrier": 149, "reaction_energy": 36, "error": 2, "type": "[3,3] sigmatropic shift"}, {"product": "C#CC(=C)C.C#N", "barrier": 183, "reaction_energy": -3, "error": 2, "type": "loss of hydrogen cyanide"}, {"product": "C#CC#C.C=NC", "barrier": 289, "reaction_energy": 154, "error": 2}]}

{"reactant": "CC[C@@H](S)[C@](N)(S)N=O", "reactions_kj_mol": [{"product": "CC[C@@H](S)[C@](N)([S-])[NH+]=O", "barrier": 98, "reaction_energy": 41, "error": 3, "type": "[1,3] hydrogen shift"}, {"product": "CC[C@@H](S)[C@]([NH3+])([S-])N=O", "barrier": 129, "reaction_energy": 61, "error": 3, "type": "[1,3] hydrogen shift"}, {"product": "CCC=S.N/C(S)=N\\O", "barrier": 132, "reaction_energy": 5, "error": 3}, {"product": "CCC(=[SH+])C(N)(S)N[O-]", "barrier": 169, "reaction_energy": 109, "error": 3, "type": "[1,3] hydrogen shift"}]}

{"reactant": "C=CNC(=O)O.CC(C)(C)NS", "reactions_kj_mol": [{"product": "CC(C)(C)NSCCNC(=O)O", "barrier": 158, "reaction_energy": -101, "error": 4, "type": "addition"}, {"product": "CC(C)(C)N(S)CCNC(=O)O", "barrier": 224, "reaction_energy": -58, "error": 4, "type": "addition"}, {"product": "CC(NC(=O)O)N(S)C(C)(C)C", "barrier": 231, "reaction_energy": -80, "error": 4, "type": "addition"}, {"product": "CC(CC(C)(C)NS)NC(=O)O", "barrier": 394, "reaction_energy": -85, "error": 4, "type": "addition"}]}

{"reactant": "O=C1CCOC2(CCO2)O1", "reactions_kj_mol": [{"product": "O=C1CCOC(=O)CCO1", "barrier": 164, "reaction_energy": -73, "error": 2}, {"product": "O=C(O)CCOC1=CCO1", "barrier": 213, "reaction_energy": 83, "error": 2}, {"product": "C=C1OCCC(=O)O1.C=O", "barrier": 219, "reaction_energy": 100, "error": 2, "type": "retro-[2+2] cycloaddition"}, {"product": "C=C.O=C1CCOC(=O)O1", "barrier": 251, "reaction_energy": -1, "error": 2, "type": "retro-[2+2] cycloaddition"}, {"product": "C=CC(=O)OC1(O)CCO1", "barrier": 300, "reaction_energy": 23, "error": 2}, {"product": "OC1=CCOC2(CCO2)O1", "barrier": 307, "reaction_energy": 79, "error": 2, "type": "[1,3] hydrogen shift"}, {"product": "O=C=CCOC1(O)CCO1", "barrier": 311, "reaction_energy": 117, "error": 2}, {"product": "O=C1CCO/C(=C/CO)O1", "barrier": 381, "reaction_energy": 21, "error": 2}, {"product": "O=C1CCO/C(=C\\CO)O1", "barrier": 411, "reaction_energy": 21, "error": 2}]}

{"reactant": "C[C@@H]1CC(F)=C(SCl)[C@]1(C)S", "reactions_kj_mol": [{"product": "C[C@@H]1C[C@]2(F)S[C@@]1(C)C2=S.Cl", "barrier": 172, "reaction_energy": 54, "error": 3, "type": "loss of hydrogen chloride"}, {"product": "CC1=C(SCl)C(F)=CC1C.S", "barrier": 194, "reaction_energy": 75, "error": 3, "type": "loss of hydrogen sulfide"}, {"product": "C[C@@H]1C[C@](F)(Cl)C(=S)[C@]1(C)S", "barrier": 202, "reaction_energy": -20, "error": 9, "type": "[1,3] shift of a group"}, {"product": "C[C@@H]1C=C(F)C(=S)[C@]1(C)S.Cl", "barrier": 205, "reaction_energy": 34, "error": 3, "type": "loss of hydrogen chloride"}, {"product": "C[C@@H]1C[C@@H](F)[C@]2(SCl)S[C@]12C", "barrier": 237, "reaction_energy": -29, "error": 3}, {"product": "C=C1C(SCl)=C(F)CC1C.S", "barrier": 243, "reaction_energy": 79, "error": 4, "type": "loss of hydrogen sulfide"}]}

{"reactant": "N=C(CS)CCl.O=C[SiH2]Cl", "reactions_kj_mol": [{"product": "OC(N/C(=C/S)CCl)[SiH2]Cl", "barrier": 71, "reaction_energy": -62, "error": 3, "type": "addition"}, {"product": "NC(CS)(CCl)O/C=[SiH]/Cl", "barrier": 128, "reaction_energy": 45, "error": 3, "type": "addition"}, {"product": "OC(N/C(=C\\Cl)CS)[SiH2]Cl", "barrier": 129, "reaction_energy": -63, "error": 3, "type": "addition"}, {"product": "CC(=N)CS.Cl[SiH2]Cl.[C-]#[O+]", "barrier": 244, "reaction_energy": -178, "error": 3, "type": "loss of carbon monoxide"}]}